Computed reactions and their energies (gas phase, no zero-point energy; reactants and products apart; from a machine-learned potential, ±0.6 kcal/mol)

# C=P.NCCCl
  CPNCCCl   ΔE = -32.5 kcal/mol
  C=PNCCCl.[H][H]   ΔE = -1.0 kcal/mol
  CPC(Cl)CN   ΔE = -28.8 kcal/mol

# CCC1(N)OCNC1=C=N
  CCC1(N)OCN=C1[C]N   ΔE = 12.1 kcal/mol
  CCC(=N)C(=C=N)NCO   ΔE = 3.9 kcal/mol
  CCC1(N)OCN=C1C=N   ΔE = -20.9 kcal/mol
  C=NC(=C=N)C(N)(O)CC   ΔE = 4.6 kcal/mol
  N[C@@H]1CC[C@]2(N)OCN=C12   ΔE = -25.2 kcal/mol
  CC.N=C=C1NCOC1=N   ΔE = 14.0 kcal/mol

# C=COC.ClCBr
  COC(Br)CCCl   ΔE = -31.3 kcal/mol
  COC(Cl)CCBr   ΔE = -31.8 kcal/mol
  CO[C@@H](C)[C@@H](Cl)Br   ΔE = -23.8 kcal/mol
  COCCC(Cl)Br   ΔE = -24.1 kcal/mol

# Br.CN(C)CCl
  CN(C)CBr.Cl   ΔE = -3.5 kcal/mol
  CN(C)C(Cl)Br.[H][H]   ΔE = 18.7 kcal/mol
  CN(C)C.ClBr   ΔE = 22.9 kcal/mol

# C=CNC(C)=S.CC#CC1C=C1
  C=C=C(C1C=C1)C(C)NC(C)=S   ΔE = -24.0 kcal/mol

# FC(F)(F)OCCl.O=[O+][O-]
  OOOC(Cl)OC(F)(F)F   ΔE = -45.0 kcal/mol